Calculated reactions, lowest barriers found (gas phase, electronic energies; reactants and products apart)

Reactant: C/C(O)=N/N.O=C1C=NC1
Product: C[C@@H](O)N(N)[C@H]1N=CC1=O
Reaction energy: -11 ± 3 kJ/mol
Barrier: 178 ± 3 kJ/mol

Reactant: C/C(O)=N/N.O=C1C=NC1
Product: N/N=C(\O)CN1CC(=O)C1
Reaction energy: -56 ± 3 kJ/mol
Barrier: 240 ± 9 kJ/mol

* * *

Reactant: CCC(SCN)C(Cl)=C=N
Product: CC[C@@H]1SCN[C@@]1(Cl)[C]N
Reaction energy: 17 ± 3 kJ/mol
Barrier: 149 ± 3 kJ/mol

Reactant: CCC(SCN)C(Cl)=C=N
Product: CC/C=C(\Cl)C=N.NC=S
Reaction energy: -35 ± 3 kJ/mol
Barrier: 165 ± 3 kJ/mol

Reactant: CCC(SCN)C(Cl)=C=N
Product: CC/C=C(/Cl)C=N.NC=S
Reaction energy: -25 ± 3 kJ/mol
Barrier: 170 ± 3 kJ/mol

Reactant: CCC(SCN)C(Cl)=C=N
Product: CCC(=C=C=N)SCN.Cl
Reaction energy: 83 ± 3 kJ/mol
Barrier: 305 ± 3 kJ/mol